Calculated reactions, lowest barriers found (gas phase, electronic energies; products apart, ions in contact; closed-shell steps only)

Reactant: CP(C)CCC(Br)C(F)F
Product: Br.CP(C)C/C=C/C(F)F
Barrier: 59.2 ± 0.7 kcal/mol
Reaction energy: 18.6 ± 0.7 kcal/mol

Reactant: CP(C)CCC(Br)C(F)F
Product: CP(C)CC[C@H](F)[C@H](F)Br
Barrier: 62.6 ± 0.7 kcal/mol
Reaction energy: 6.9 ± 0.7 kcal/mol

Reactant: CP(C)CCC(Br)C(F)F
Product: Br.CP(C)C/C=C\C(F)F
Barrier: 63.3 ± 0.7 kcal/mol
Reaction energy: 20.3 ± 0.7 kcal/mol

Reactant: CP(C)CCC(Br)C(F)F
Product: Br.CP(C)CCC=C(F)F
Barrier: 68.9 ± 0.7 kcal/mol
Reaction energy: 24.8 ± 0.7 kcal/mol

Reactant: CP(C)CCC(Br)C(F)F
Product: CP(C)CC/C(Br)=C\F.F
Barrier: 71.5 ± 0.7 kcal/mol
Reaction energy: 21.8 ± 0.7 kcal/mol

Reactant: COCCC(Br)CCO
Product: Br.COC/C=C\CCO
Barrier: 55.1 ± 0.6 kcal/mol
Reaction energy: 22.4 ± 0.6 kcal/mol

Reactant: COCCC(Br)CCO
Product: Br.COC/C=C/CCO
Barrier: 56.5 ± 0.6 kcal/mol
Reaction energy: 22.3 ± 0.7 kcal/mol

Reactant: COCCC(Br)CCO
Product: C=CC(Br)CCOC.O
Barrier: 69.9 ± 0.6 kcal/mol
Reaction energy: 12.2 ± 0.6 kcal/mol

Reactant: COCCC(Br)CCO
Product: C=CC(Br)CCO.CO
Barrier: 72.6 ± 0.6 kcal/mol
Reaction energy: 17.3 ± 0.6 kcal/mol

Reactant: COCCC(Br)CCO
Product: C=C(Br)CCOC.CO
Barrier: 91.7 ± 2.1 kcal/mol
Reaction energy: 28.3 ± 0.6 kcal/mol

Reactant: CCC(Br)C=O
Product: Br.C/C=C/C=O
Barrier: 56.0 ± 0.5 kcal/mol
Reaction energy: 15.6 ± 0.5 kcal/mol

Reactant: CCC(Br)C=O
Product: CC[C@H]1O[C@@H]1Br
Barrier: 57.2 ± 0.5 kcal/mol
Reaction energy: 21.0 ± 0.4 kcal/mol

Reactant: CCC(Br)C=O
Product: C=C.O/C=C/Br
Barrier: 62.9 ± 0.4 kcal/mol
Reaction energy: 38.5 ± 0.4 kcal/mol

Reactant: CCC(Br)C=O
Product: CC(Br)CC=O
Barrier: 67.2 ± 0.4 kcal/mol
Reaction energy: -1.7 ± 0.4 kcal/mol

Reactant: CCC(Br)C=O
Product: CC/C(Br)=C\O
Barrier: 71.4 ± 0.4 kcal/mol
Reaction energy: 9.2 ± 0.4 kcal/mol

Reactant: COC(Br)CCC(F)(F)F
Product: Br.CO/C=C\CC(F)(F)F
Barrier: 40.0 ± 0.7 kcal/mol
Reaction energy: 23.3 ± 0.7 kcal/mol

Reactant: COC(Br)CCC(F)(F)F
Product: COCC(Br)CC(F)(F)F
Barrier: 67.8 ± 0.7 kcal/mol
Reaction energy: 8.1 ± 0.7 kcal/mol

Reactant: COC(Br)CCC(F)(F)F
Product: CBr.O=CCCC(F)(F)F
Barrier: 69.8 ± 0.8 kcal/mol
Reaction energy: 9.2 ± 0.7 kcal/mol

Reactant: COC(Br)CCC(F)(F)F
Product: Br.COC(F)CC=C(F)F
Barrier: 73.1 ± 0.7 kcal/mol
Reaction energy: 35.2 ± 0.7 kcal/mol

Reactant: COC(Br)CCC(F)(F)F
Product: COC(Br)CC=C(F)F.F
Barrier: 76.7 ± 0.7 kcal/mol
Reaction energy: 32.2 ± 0.7 kcal/mol

Reactant: C=CC[C@H](Br)CC[C@H]1CO1
Product: Br.C=C/C=C/CCC1CO1
Barrier: 50.4 ± 0.7 kcal/mol
Reaction energy: 17.8 ± 0.7 kcal/mol

Reactant: C=CC[C@H](Br)CC[C@H]1CO1
Product: C=CCC(Br)CCCC=O
Barrier: 60.6 ± 2.1 kcal/mol
Reaction energy: -21.6 ± 0.7 kcal/mol

Reactant: C=CC[C@H](Br)CC[C@H]1CO1
Product: C=CCC(Br)CCC(C)=O
Barrier: 63.0 ± 2.2 kcal/mol
Reaction energy: -29.8 ± 0.7 kcal/mol

Reactant: C=CC[C@H](Br)CC[C@H]1CO1
Product: C=CCC(Br)C/C=C/CO
Barrier: 63.0 ± 0.7 kcal/mol
Reaction energy: -9.4 ± 0.7 kcal/mol

Reactant: C=CC[C@H](Br)CC[C@H]1CO1
Product: C=CCC(Br)C/C=C\CO
Barrier: 65.1 ± 0.7 kcal/mol
Reaction energy: -9.2 ± 0.7 kcal/mol

Reactant: C=CC[C@H](Br)CC[C@H]1CO1
Product: Br[C@H]1CCC[C@@H]([C@H]2CO2)C1
Barrier: 109.5 ± 0.8 kcal/mol
Reaction energy: -22.9 ± 0.7 kcal/mol

Reactant: CC(Br)CCBr
Product: Br.C/C=C/CBr
Barrier: 54.1 ± 0.5 kcal/mol
Reaction energy: 22.1 ± 0.5 kcal/mol

Reactant: CC(Br)CCBr
Product: Br.C=CCCBr
Barrier: 56.3 ± 0.4 kcal/mol
Reaction energy: 24.5 ± 0.5 kcal/mol

Reactant: CC(Br)CCBr
Product: Br.C=CC(C)Br
Barrier: 62.6 ± 0.5 kcal/mol
Reaction energy: 22.4 ± 0.5 kcal/mol

Reactant: CC(Br)CCBr
Product: BrCCCCBr
Barrier: 70.6 ± 0.4 kcal/mol
Reaction energy: 2.2 ± 0.4 kcal/mol

Reactant: CC(Br)CCBr
Product: CC(CBr)CBr
Barrier: 76.2 ± 0.5 kcal/mol
Reaction energy: 2.2 ± 0.4 kcal/mol

Reactant: CC(Br)CCBr
Product: CCC(C)(Br)Br
Barrier: 87.7 ± 2.0 kcal/mol
Reaction energy: 2.3 ± 0.4 kcal/mol

Reactant: N#CC(Br)CCC=O
Product: OC1CCC(Br)=C=N1
Barrier: 62.9 ± 0.6 kcal/mol
Reaction energy: 46.9 ± 0.6 kcal/mol

Reactant: N#CC(Br)CCC=O
Product: C=CC=O.N=C=CBr
Barrier: 68.2 ± 0.6 kcal/mol
Reaction energy: 51.5 ± 0.6 kcal/mol

Reactant: N#CC(Br)CCC=O
Product: N#CC(Br)C/C=C/O
Barrier: 71.0 ± 0.6 kcal/mol
Reaction energy: 8.6 ± 0.6 kcal/mol

Reactant: N#CC(Br)CCC=O
Product: N#CC(Br)C/C=C\O
Barrier: 72.6 ± 0.6 kcal/mol
Reaction energy: 9.1 ± 0.6 kcal/mol

Reactant: N#CC(Br)CCC=O
Product: N=C1OC=CCC1Br
Barrier: 77.4 ± 0.7 kcal/mol
Reaction energy: 2.4 ± 0.6 kcal/mol

Reactant: N#CC(Br)CCC=O
Product: N=C1[C@@H](Br)C[C@H]1C=O
Barrier: 98.0 ± 0.7 kcal/mol
Reaction energy: 17.9 ± 0.6 kcal/mol

Reactant: COCCCC(Br)NC(C)=O
Product: COCCC/C=[NH+]/C(C)=O.[Br-]
Barrier: 30.5 ± 0.8 kcal/mol
Reaction energy: 17.9 ± 0.8 kcal/mol

Reactant: COCCCC(Br)NC(C)=O
Product: CC(=N)O.COCC/C=C/Br
Barrier: 69.2 ± 0.8 kcal/mol
Reaction energy: 34.1 ± 0.8 kcal/mol

Reactant: COCCCC(Br)NC(C)=O
Product: C=C(O)NC(Br)CCCOC
Barrier: 71.2 ± 0.8 kcal/mol
Reaction energy: 22.7 ± 0.8 kcal/mol

Reactant: COCCCC(Br)NC(C)=O
Product: COC[C@H]1C[C@@H](Br)N[C@]1(C)O
Barrier: 80.6 ± 0.8 kcal/mol
Reaction energy: 8.6 ± 0.8 kcal/mol

Reactant: COCCCC(Br)NC(C)=O
Product: Br.COCC/C=C/NC(C)=O
Barrier: 84.7 ± 0.8 kcal/mol
Reaction energy: 20.1 ± 0.8 kcal/mol

Reactant: COCCCC(Br)NC(C)=O
Product: C.COCCCC(Br)N=C=O
Barrier: 87.7 ± 0.8 kcal/mol
Reaction energy: 18.2 ± 0.8 kcal/mol

Reactant: COCCCC(Br)NC(C)=O
Product: COCCCC(=N)Br.C[C]O
Barrier: 103.4 ± 0.8 kcal/mol
Reaction energy: 87.6 ± 0.8 kcal/mol

Reactant: COCCCC(Br)NC(C)=O
Product: CC(=O)/N=C/Br.CCCOC
Barrier: 105.5 ± 0.8 kcal/mol
Reaction energy: 33.9 ± 0.8 kcal/mol